[1,3] shift of a group, calculated barrier and reaction energy (gas phase, electronic energies; closed-shell steps only)

barrier, reaction energy in kcal/mol
COC([SiH3])(C=O)C(C)=O → CO/C(C=O)=C(\C)O[SiH3]: 22 ± 1, -17 ± 1
C/C=C1/CC2CC=C1OC2 → C/C=C1/C[C@@H]2C[C@@H](C2)C1=O: 26 ± 2, -61 ± 1
C[C@H]1C(=N)[Si@@H]1F → C/C=C1\N[SiH]1F: 27 ± 1, -20 ± 1
CNC1=C[C@H](Cl)[C@]1(C)COC → CN[C@@]1(Cl)C=C[C@]1(C)COC: 28 ± 1, +9 ± 1
Clc1ccc(CBr)cc1 → C=C1C=CC(Cl)=CC1Br: 50 ± 2, +29 ± 1
C=CC1(C)CN1[Si](C)(C)F → CC1=CCN([Si](C)(C)F)C1: 54 ± 2, -22 ± 1
C=COC(=O)C#CCl → C=COC(Cl)=C=C=O: 62 ± 1, 0 ± 1